Calculated start, saddle point and product (gas phase, no zero-point energy; ±1 kcal/mol)

CC(=O)[O-].CC(Br)c1ccc(F)cc1 → CC(=O)OC(C)c1ccc(F)cc1.[Br-] (substitution at carbon)

Start (Å)
C -2.092 1.260 0.165
C -0.608 1.527 0.061
Br -0.292 3.478 0.357
C 0.222 0.749 1.036
C 1.168 -0.148 0.540
C 1.923 -0.926 1.414
C 1.715 -0.792 2.771
F 2.446 -1.545 3.628
C 0.785 0.089 3.297
C 0.039 0.859 2.414
H -2.642 1.893 -0.529
H -2.240 0.220 -0.121
H -2.459 1.439 1.176
H -0.247 1.348 -0.951
H 1.280 -0.232 -0.536
H 2.656 -1.632 1.051
H 0.660 0.163 4.367
H -0.682 1.567 2.802
C -0.207 -1.684 -3.886
C -0.244 -0.792 -2.636
O 0.638 0.106 -2.577
O -1.118 -1.047 -1.776
H 0.606 -2.403 -3.772
H -1.141 -2.229 -4.008
H 0.006 -1.085 -4.769

Saddle point (Å), 14.1 kcal/mol above the start
C -2.052 1.321 0.030
C -0.575 1.172 -0.181
Br -0.016 3.503 0.615
C 0.264 0.477 0.815
C 1.468 -0.107 0.414
C 2.274 -0.767 1.330
C 1.866 -0.827 2.649
F 2.653 -1.464 3.550
C 0.684 -0.258 3.085
C -0.118 0.390 2.153
H -2.484 1.900 -0.781
H -2.501 0.329 0.043
H -2.263 1.834 0.964
H -0.097 1.513 -1.079
H 1.743 -0.049 -0.632
H 3.204 -1.233 1.034
H 0.415 -0.311 4.129
H -1.025 0.875 2.484
C -0.656 -1.602 -3.462
C -0.226 -0.560 -2.434
O 0.755 0.150 -2.697
O -0.925 -0.528 -1.365
H 0.049 -2.433 -3.431
H -1.656 -1.976 -3.256
H -0.610 -1.165 -4.458

Product (Å), -15.3 kcal/mol from the start
C -1.854 1.343 -0.001
C -0.552 0.775 -0.512
Br -1.804 3.302 3.237
C 0.361 0.219 0.556
C 1.372 -0.682 0.213
C 2.239 -1.186 1.175
C 2.082 -0.766 2.484
F 2.925 -1.258 3.421
C 1.107 0.133 2.857
C 0.240 0.627 1.884
H -2.452 1.688 -0.843
H -2.414 0.582 0.542
H -1.691 2.178 0.682
H -0.015 1.516 -1.103
H 1.493 -0.994 -0.815
H 3.021 -1.886 0.924
H 1.013 0.454 3.884
H -0.509 1.350 2.197
C -0.831 -1.526 -3.414
C -0.325 -0.349 -2.624
O 0.511 0.427 -3.024
O -0.907 -0.310 -1.425
H -0.369 -2.432 -3.025
H -1.908 -1.625 -3.298
H -0.564 -1.402 -4.457

Bond lengths, start to saddle to product (Å; atoms in order): C2–Br3 2.00, 2.53, 4.69; C2–O22 3.20, 2.10, 1.46